Calculated reaction path (electronic energies, gas phase; machine-learned potential, ±3 kJ/mol)

N[C@H]1C[C@@H](F)[C@@H]1/C=C\Cl → N=CCC(F)/C=C/CCl

18
reactant, positions in Å
N -2.148 0.108 -0.557
C -0.846 0.685 -0.354
C -0.670 1.625 0.852
C 0.762 1.104 0.960
F 1.262 0.919 2.229
C 0.354 -0.160 0.199
C 1.294 -0.794 -0.751
C 1.384 -2.095 -1.023
Cl 0.407 -3.297 -0.259
H -2.155 -0.488 -1.374
H -2.410 -0.467 0.234
H -0.545 1.187 -1.274
H -1.253 1.258 1.697
H -0.838 2.689 0.718
H 1.479 1.711 0.407
H -0.046 -0.881 0.914
H 1.959 -0.144 -1.309
H 2.077 -2.504 -1.740

18
transition state, 204 kJ/mol above the reactant
N -1.603 -0.133 -0.904
C -0.808 0.818 -0.441
C -0.653 1.483 0.913
C 0.837 1.171 1.058
F 1.313 1.315 2.349
C 0.787 -0.243 0.574
C 1.176 -0.780 -0.627
C 0.432 -1.829 -1.213
Cl -0.245 -3.074 -0.152
H -0.840 -0.961 -1.369
H -2.142 -0.581 -0.167
H -0.218 1.307 -1.214
H -1.207 0.954 1.687
H -0.928 2.537 0.914
H 1.441 1.809 0.411
H 0.155 -0.868 1.197
H 1.800 -0.204 -1.303
H 0.772 -2.264 -2.141

18
product, -13 kJ/mol relative to the reactant
N -2.529 1.058 -0.784
C -1.442 1.616 -0.438
C -0.776 1.563 0.906
C 0.632 0.994 0.804
F 1.255 1.189 2.037
C 0.641 -0.460 0.482
C 1.111 -0.937 -0.666
C 1.095 -2.360 -1.114
Cl 0.454 -3.492 0.098
H 0.474 -2.470 -2.001
H -2.924 0.536 0.000
H -0.925 2.201 -1.200
H -1.365 0.964 1.601
H -0.695 2.577 1.307
H 1.211 1.553 0.066
H 0.202 -1.122 1.219
H 1.548 -0.254 -1.390
H 2.100 -2.697 -1.358

Changing bonds at start, saddle and product (Å; atoms numbered as listed): N1–H10 1.01, 1.22, 4.79; C2–C6 1.57, 2.17, 3.08; C8–H10 3.90, 1.55, 1.09